Calculated reaction energies (gas phase, electronic energies; reactants and products apart; closed-shell steps only; machine-learned potential)

**CCC1CN(S)CO1**
* CCC1C[N+]([S-])=CO1.[H][H], reaction energy +25.4 ± 0.6 kcal/mol
* C/C=C/CN(S)CO, reaction energy +10.1 ± 0.6 kcal/mol
* CC/C=C\N(S)CO, reaction energy +9.1 ± 0.6 kcal/mol
* CCCCN(S)C=O, reaction energy -16.9 ± 0.6 kcal/mol
* CC1COCN(S)C1, reaction energy -3.0 ± 0.6 kcal/mol

**CC1(F)CCC(=S)O1**
* C=C1CCC(=S)O1.F, reaction energy +22.4 ± 0.6 kcal/mol
* CC(=O)CCC(F)=S, reaction energy +11.4 ± 0.6 kcal/mol
* CC1=CCC(=S)O1.F, reaction energy +19.5 ± 0.6 kcal/mol
* C=C(F)CCC(=O)S, reaction energy +15.9 ± 0.6 kcal/mol
* C=C(F)CCC(O)=S, reaction energy +17.8 ± 0.6 kcal/mol
* C/C(F)=C\CC(=O)S, reaction energy +15.1 ± 0.6 kcal/mol
* C/C(F)=C/CC(O)=S, reaction energy +16.1 ± 0.6 kcal/mol
* CC(O)(F)CC=C=S, reaction energy +22.8 ± 0.6 kcal/mol

**C=C(C)C(O)OC#COCC**
* CCOC(=C=O)C/C(C)=C\O, reaction energy -37.8 ± 0.4 kcal/mol
* C=C(C)C=O.CCOC=C=O, reaction energy -21.2 ± 0.5 kcal/mol
* C=C.C=C(C)C(O)OC=C=O, reaction energy -12.0 ± 0.5 kcal/mol
* C=C(C)C=O.CCOC#CO, reaction energy +8.9 ± 0.4 kcal/mol
* CCOC#COC1OC1(C)C, reaction energy +10.3 ± 0.4 kcal/mol

**CCC(C)N(S)C=O**
* C=CCC.O/C=N\S, reaction energy +34.5 ± 0.6 kcal/mol
* C=CCC.O=CNS, reaction energy +28.3 ± 0.6 kcal/mol
* C=O.CCC(C)N=S, reaction energy +53.2 ± 2.1 kcal/mol

**BO.C#Cc1ccccn1**
* BOC1C=CC=C(C#C)N1, reaction energy +10.0 ± 0.7 kcal/mol
* C#CC1=NCC=CC1BO, reaction energy -0.6 ± 0.7 kcal/mol
* C#CC1(BO)C=CCC=N1, reaction energy +0.8 ± 0.7 kcal/mol
* C=C=C1N=CC=CC1BO, reaction energy -3.5 ± 0.7 kcal/mol
* OBC=C=C1CC=CC=N1, reaction energy -8.8 ± 0.7 kcal/mol
* BO/C=C/c1ccccn1, reaction energy -31.4 ± 0.7 kcal/mol
* C#CC1=CC(BO)C=CN1, reaction energy -4.3 ± 0.7 kcal/mol

**CC1=CC(=O)C(C)OC1**
* CC1=C=C(O)C(C)OC1, reaction energy +50.3 ± 0.4 kcal/mol
* CC1=CC(O)=C(C)OC1, reaction energy +12.3 ± 0.4 kcal/mol
* C=COCC(C)C=C=O, reaction energy +29.3 ± 0.4 kcal/mol
* CC1=COC(C)C(O)=C1, reaction energy +9.0 ± 0.4 kcal/mol